Isomers, calculated energies in kJ/mol (gas phase, no zero-point energy; best shapes found; from a machine-learned potential, ±3 kJ/mol)

| isomer | energy |
|---|---|
| CC1=C(CS)C=CNC1(C)O | 0 |
| C[C@@H]1C(CS)=CC=N[C@]1(C)O | 14 |
| C[C@@H]1C(CS)=CC=N[C@@]1(C)O | 19 |
| CC1=C(O)NC(C)C=C1CS | 28 |
| C/C(O)=C(C)/C(=C\C=N)CS | 87 |

---

| isomer | energy |
|---|---|
| C=C(CCl)SC(=O)C(=O)Cl | 0 |
| O=C(Cl)C1OC/C(=C/Cl)S1 | 10 |
| O/C(Cl)=C1/OC/C(=C/Cl)S1 | 84 |
| S=C1COC=C(Cl)OC1Cl | 135 |
| O=C=COCC(=S)C(Cl)Cl | 192 |

---

| isomer | energy |
|---|---|
| C=C(C)/C([SiH3])=N/O | 0 |
| C=CC/C([SiH3])=N/O | 21 |
| C=C1CC1([SiH3])NO | 150 |

---

| isomer | energy |
|---|---|
| N/C=C(/S)C=O | 0 |
| N=C/C(S)=C\O | 27 |
| N[C@@H]1S[C@@H]1C=O | 48 |
| N=CC(S)C=O | 57 |
| NCC(=S)C=O | 57 |